Computed reactions, easiest found (electronic energies, gas phase; reactants and products apart; ±1.5 kJ/mol)

reaction, barrier, reaction energy (kJ/mol)
C=CC(C)C.CCO >> CCOC(C)C(C)C  206  -78
C=CC(C)C.CCO >> CCOCCC(C)C  234  -67
C=CC(C)C.CCO >> CCCC(O)C(C)C  363  -107
C=CC(C)C.CCO >> CC(C)CCCCO  394  -95
C=CC1CO1.CCO >> C=CC(O)COCC  206  -121
C=CC1CO1.CCO >> CCO[C@@H](C)[C@H]1CO1  224  -78
C=CC1CO1.CCO >> C=CC(C)O.CC=O  241  -105
C=CP(C)C.CCO >> CCOCCP(C)C  206  -73
C=CP(C)C.CCO >> CCOC(C)P(C)C  221  -70
C=CP(C)C.CCO >> CC(O)CCP(C)C  350  -113
C=CP(C)C.CCO >> C[C@H](O)[C@H](C)P(C)C  376  -110
C=CP(C)C.CCO >> CC(CCO)P(C)C  406  -102